Loss of acetic acid, calculated (gas phase, no zero-point energy; products apart)

(barrier, reaction energy; eV)
- CC(=O)OC(C)=S → C=C=S.CC(=O)O: 1.75 ± 0.02, +0.85 ± 0.02
- C=CCC(=S)OC(C)=O → C=CC=C=S.CC(=O)O: 1.56 ± 0.03, +0.59 ± 0.03
- CC#CCC(=S)OC(C)=O → CC#CC=C=S.CC(=O)O: 1.55 ± 0.03, +0.72 ± 0.03
- COc1ccc(CC(=S)OC(C)=O)cc1 → CC(=O)O.COc1ccc(C=C=S)cc1: 1.73 ± 0.05, +0.71 ± 0.05
- CC(=O)OC(=S)CCF → CC(=O)O.FCC=C=S: 1.66 ± 0.03, +0.82 ± 0.03